Computed reactions, easiest found (electronic energies, gas phase; products apart; closed-shell steps only)

Start: C=C=COC(O)F

| product | reaction energy (kJ/mol) | barrier (kJ/mol) |
|---|---|---|
| C=CC=O.O=CF | -71 ± 2 | 127 ± 2 |
| C=C=COC=O.F | +8 ± 2 | 161 ± 2 |
| C=C=CO.O=CF | +32 ± 2 | 196 ± 2 |
| C#CCF.O=CO | +20 ± 2 | 226 ± 2 |
| C#CC.O=C(O)F | -52 ± 2 | 228 ± 2 |
| CC1=COC(F)O1 | -117 ± 2 | 238 ± 2 |

* * *

Start: ClOC1=C=CCNC1

| product | reaction energy (kJ/mol) | barrier (kJ/mol) |
|---|---|---|
| O=C1CNCC=C1Cl | -383 ± 2 | 14 ± 2 |

* * *

Start: C[C@H](N)[C@@H](F)[BH2-][N+]#C[C@@H]1NCS1

| product | reaction energy (kJ/mol) | barrier (kJ/mol) |
|---|---|---|
| C/C(N)=C\[BH2-][N+]#CC1NCS1.F | +42 ± 4 | 232 ± 4 |
| CC(N)C(F)[BH2-]N=C=C[S+]1CN1 | +129 ± 4 | 235 ± 9 |

* * *

Start: CC1(N)CCOC(=O)N1

| product | reaction energy (kJ/mol) | barrier (kJ/mol) |
|---|---|---|
| CC(=N)CCOC(=N)O | +100 ± 3 | 194 ± 3 |
| CC1(N)CCOC(O)=N1 | +51 ± 3 | 201 ± 3 |
| CC1=NC(=O)OCC1.N | +89 ± 3 | 209 ± 3 |
| CC(=N)CCOC(N)=O | +22 ± 3 | 225 ± 3 |
| C=C(N)CCOC(N)=O | +36 ± 3 | 237 ± 3 |
| CC(N)(CCO)N=C=O | +62 ± 3 | 307 ± 3 |
| C=CC(C)(N)NC(=O)O | +33 ± 3 | 343 ± 3 |

* * *

Start: CC[C@]1(N)CO[C@H]1C

| product | reaction energy (kJ/mol) | barrier (kJ/mol) |
|---|---|---|
| C/C=C(\N)CC.C=O | +37 ± 2 | 269 ± 2 |
| C=CC(N)(CC)CO | -19 ± 2 | 269 ± 2 |
| C/C=C1\COC1C.N | +76 ± 2 | 329 ± 2 |
| CCOCC(=N)CC | -22 ± 2 | 371 ± 2 |
| CCC(=N)C(C)OC | -17 ± 2 | 373 ± 2 |

* * *

Start: CC(O)CC(C)(C)CCBr

| product | reaction energy (kJ/mol) | barrier (kJ/mol) |
|---|---|---|
| Br.C=CC(C)(C)CC(C)O | +83 ± 3 | 243 ± 3 |
| C/C=C/C(C)(C)CCBr.O | +50 ± 3 | 293 ± 3 |
| CC(C)(C)CCBr.CC=O | +52 ± 3 | 379 ± 3 |
| CC(CO)C(C)(C)CCBr | +20 ± 3 | 452 ± 3 |
| C=CO.CC(C)(C)CCBr | +91 ± 3 | 478 ± 3 |

* * *

Start: CCC(C)(C=O)B(O)O

| product | reaction energy (kJ/mol) | barrier (kJ/mol) |
|---|---|---|
| CC/C(C)=C/OB(O)O | -89 ± 3 | 135 ± 3 |
| C/C(=C\O)B(O)O.C=C | +122 ± 3 | 251 ± 3 |
| C=C(C=O)CC.OBO | +122 ± 3 | 287 ± 3 |
| CC[C@]1(B(O)O)C[C@H]1O | +74 ± 3 | 378 ± 3 |

* * *

Start: CC1=C(C)OCOC1

| product | reaction energy (kJ/mol) | barrier (kJ/mol) |
|---|---|---|
| C=C(C)C(C)=O.C=O | +61 ± 1 | 156 ± 1 |
| C=C=C(C)COCO | +122 ± 1 | 353 ± 1 |